Computed activation energies (gas phase, no zero-point energy; relative to separate molecules; closed-shell steps only; from a machine-learned potential, ±0.6 kcal/mol)

C=P.CC/C=C\C#N

| product | barrier (kcal/mol) |
|---|---|
| C/C=C/C(C#N)PC | 20.6 |
| CCC1C=C=NCP1 | 21.5 |
| C/C=C\C(C#N)PC | 22.3 |
| CCC1C=C=NPC1 | 25.4 |
| C=PC(C#N)CCC | 36.0 |

---

CN(C)C.N#C/C=C\O

| product | barrier (kcal/mol) |
|---|---|
| CN(C)CC(O)CC#N | 86.6 |

---

BrC#C[C@]1(Br)OC[C@H]2C[C@H]21

| product | barrier (kcal/mol) |
|---|---|
| O=C[C@H]1C[C@H]1C(Br)=C=CBr | 48.3 |
| C=C1COC(Br)(C#CBr)C1 | 66.2 |
| C=CC1COC(Br)=C=C1Br | 70.7 |

---

CC(C)(C)C(c1ccccc1)[N+](=O)[O-]

| product | barrier (kcal/mol) |
|---|---|
| CC(C)(C)C(ON=O)c1ccccc1 | 58.4 |